Computed reactant, transition state and product (electronic energies, gas phase; ±3 kJ/mol)

C[C@@H]1[C@@H](Cl)O[C@@H](N)P1C → C[C@H]([C@H](O)Cl)P(C)C=N

Reactant (Å):
C -2.1 0.1 1.4
C -0.9 -0.5 0.6
C 0.4 -0.3 1.4
Cl 1.6 -1.6 1.0
O 0.9 1.0 1.1
C 0.7 1.3 -0.4
N 1.9 1.1 -1.1
P -0.7 0.3 -1.0
C 0.0 -0.9 -2.1
H -2.2 -0.4 2.4
H -2.0 1.1 1.6
H -3.0 -0.1 0.9
H -1.1 -1.6 0.5
H 0.3 -0.3 2.5
H 0.5 2.4 -0.4
H 2.7 1.7 -0.8
H 2.3 0.2 -1.0
H -0.7 -1.6 -2.4
H 0.4 -0.5 -3.0
H 0.8 -1.5 -1.6

Transition state (Å), 197 kJ/mol above it:
C -1.8 -0.2 1.5
C -0.8 -0.6 0.6
C 0.6 -0.6 1.2
Cl 0.4 -2.6 2.1
O 1.7 -0.5 0.5
C 0.2 1.7 -0.7
N 1.5 1.8 -0.9
P -0.8 0.3 -1.1
C 0.3 -0.7 -2.1
H -1.8 -0.8 2.4
H -1.7 0.9 1.8
H -2.8 -0.2 1.1
H -1.0 -1.6 0.2
H 0.6 -0.2 2.2
H -0.2 2.6 -0.3
H 2.0 2.6 -0.7
H 2.0 0.9 -1.1
H -0.3 -1.6 -2.4
H 0.6 -0.2 -3.0
H 1.2 -1.1 -1.6

Product (Å), at 63 kJ/mol:
C -1.9 -0.4 1.4
C -0.7 -0.7 0.4
C 0.6 -0.7 1.2
Cl 0.6 -2.0 2.4
O 1.7 -0.9 0.4
C 0.3 1.8 -0.5
N 1.6 1.7 -0.7
P -0.8 0.4 -1.1
C 0.2 -0.4 -2.3
H -1.9 -1.1 2.2
H -1.8 0.6 1.8
H -2.8 -0.4 0.8
H -0.9 -1.7 0.0
H 0.7 0.2 1.7
H -0.2 2.6 -0.0
H 2.0 2.6 -0.3
H 2.0 -0.1 -0.0
H -0.2 -1.4 -2.5
H 0.2 0.2 -3.2
H 1.3 -0.6 -2.0

Bond lengths, start to saddle to product (Å; atoms in order): O5-C6 1.46, 2.85, 3.18; N7-H17 1.01, 1.02, 1.98; O5-H17 2.67, 2.13, 0.97